Substituent effects on [R]C(Cl)CC=O (loss of hydrogen chloride), calculated (gas phase, electronic energies; products apart; closed-shell steps only; lowest routes found; machine-learned potential, ±2 kJ/mol)

R = 2-oxopropyl: CC(=O)CC(Cl)CC=O → CC(=O)C/C=C/C=O.Cl

barrier relative to R = H, reaction energy (kJ/mol)
carboxymethyl: -9, 67
methoxycarbonyl: 2, 60
fluoromethyl: -3, 72
2-oxopropyl: -15, 67
formyl: 4, 59
H: 0, 68
(R = H: 253 kJ/mol)